Calculated relative energies of isomers, kcal/mol (gas phase, no zero-point energy; best shapes found; from a machine-learned potential, ±0.6 kcal/mol)

| isomer | energy |
|---|---|
| NC(=O)C1COO1 | 0.0 |
| N=C(O)C1COO1 | 13.1 |
| N/C(O)=C1/COO1 | 28.7 |

| isomer | energy |
|---|---|
| C=C/C(NCNC)=[N+](/C)[S-] | 0.0 |
| C=C=C(NCNC)N(C)S | 22.6 |
| CNCN1C(C)=C1N(C)S | 54.1 |

| isomer | energy |
|---|---|
| CC(C)=C=NN1CC[SiH2]1 | 0.0 |
| CC(C)=C1N=NC1C[SiH3] | 8.4 |
| CC(C)=C=N/N=C/C[SiH3] | 9.7 |
| CC(C)=C=NN/C=C\[SiH3] | 15.7 |
| C=C(C)C1=NN1CC[SiH3] | 26.7 |

| isomer | energy |
|---|---|
| C=C(CF)C(=N)CC | 0.0 |
| CCC1=C(CF)CN1 | 19.0 |
| C/C=C1/[NH2+]C[C-]1CF | 64.7 |

| isomer | energy |
|---|---|
| N=CC(=N)CC(N)=O | 0.0 |
| N=C/C(N)=C\C(=N)O | 7.9 |
| N=CC(=N)CC(=N)O | 10.6 |

| isomer | energy |
|---|---|
| CNN1CNNSC1 | 0.0 |
| CNN1CNS(=N)C1 | 6.7 |
| C=NNSCNNC | 11.9 |
| C[NH2+]N1[CH-]SNNC1 | 59.0 |

| isomer | energy |
|---|---|
| FC1COOC1 | 0.0 |
| OOC/C=C\F | 13.2 |
| FCC1COO1 | 19.6 |

| isomer | energy |
|---|---|
| CN(/C=N/F)NS | 0.0 |
| CNNS/C=N\F | 1.6 |
| CN1NSC1NF | 15.2 |

| isomer | energy |
|---|---|
| CN1CC(=O)COC1=O | 0.0 |
| CN1C=C(O)COC1=O | 9.2 |
| CN1CC(O)=COC1=O | 9.7 |
| COC1=NCC(=O)CO1 | 19.5 |
| CN1C(=O)OC[C@H]2O[C@H]21 | 20.2 |

| isomer | energy |
|---|---|
| C=C(C#N)C(C)CO | 0.0 |
| C=C(C=N)C(C)C=O | 8.0 |
| CC(=C=N)C(C)C=O | 15.6 |
| CC1COCC1=C=N | 20.2 |
| C=C(C)C(=C=N)CO | 23.0 |
| C[C@H]1COC[C@@]12C=N2 | 35.7 |
| C=CCOCC=C=N | 39.7 |
| C=CCOCC#CN | 51.6 |